[R]C#C with hydrogen bromide (addition): calculated barriers against R (electronic energies, gas phase; relative to separate molecules; lowest routes found; machine-learned potential, ±0.4 kcal/mol)

R = methoxymethyl: Br.C#CCOC → COC/C=C/Br

R,barrier / kcal/mol,reaction energy / kcal/mol
carbamoyl,42.1,-35.6
2-oxopropyl,42.4,-30.8
methoxymethyl,41.3,-32.3
vinyl,41.7,-32.9
H,42.0,-32.5
propynyl,46.1,-29.2
tert-butyl,39.9,-30.5
2-hydroxyethyl,41.9,-30.1
oxiranyl,42.2,-33.3
methylsulfonyl,41.4,-39.1